Isomers, calculated energies in kcal/mol (gas phase, electronic energies; best shapes found; ±0.6 kcal/mol)

isomer,energy
OCC1BCC=NC1,0
B1CCN2CC1CO2,30
[BH-]1=CCN2CCC[O+]12,50
CN1CCB=CCO1,78

isomer,energy
CC(=O)Oc1ncccn1,0
C=C(O)Oc1ncccn1,21
CC(=O)OC1C=CN=C=N1,61

isomer,energy
C=C/C=N/C(C)(N)F,0
C=C/C=N\C(C)(N)F,4
CC(N)(F)N1C=CC1,21

isomer,energy
CC1(C)CCCC1F,0
CC1(C)CCC(F)C1,0
C[C@@H]1C[C@H](F)C[C@@H]1C,2

isomer,energy
CC/C(=C/N)C(N)=O,0
CC/C(C=N)=C(\N)O,12
CCC(C=N)C(=N)O,21

isomer,energy
Nc1ccc(-c2ccncn2)cc1,0
N=C1C=CC(c2ccncn2)=CC1,29
C1=C[C@@H]2N[C@@H]2C=C1c1ccncn1,45